Isomers, calculated energies in eV (gas phase, electronic energies; best shapes found)

isomer,energy
CC(=O)NNC=C=CF,0.00
CC1([O-])N[NH+]=CC=C1F,0.47 ± 0.03
CC(=O)C(F)=C=CNN,0.47 ± 0.03
CC1(O)NNC=C=C1F,0.96 ± 0.03

isomer,energy
C[C@H]1C[C@H]2C[C@@H](C1)[C@H]2C,0.00
C=C(C)CC(=C)C(C)C,0.33 ± 0.02
C=C(C)C[C@H]1CC[C@H]1C,0.54 ± 0.02

isomer,energy
[NH2+]=C(O)C(O)C(=O)[S-],0.00
NC(O)(C=O)C(=O)S,0.22 ± 0.02
NC(O)(C=O)C(O)=S,0.37 ± 0.02

isomer,energy
CC=C=C(C)/C=C/C,0.00
C=C=C(/C=C/C)CC,0.08 ± 0.01
CC=C=C(C)/C=C\C,0.13 ± 0.01
C=C=C(/C=C\C)CC,0.21 ± 0.01
C=C=C(CC)CC=C,0.31 ± 0.01
C=CC1C(C)=C1CC,0.83 ± 0.01

isomer,energy
COCC1(C)ON=C(C)C1=S,0.00
CO[C@H]1ON=C(C)C(=S)[C@@H]1C,0.06 ± 0.03
C/C=N/OC(OC)C(C)=C=S,1.22 ± 0.03
CO/C=C(\C)C1(S)ON=C1C,1.26 ± 0.03
CO/C=C(\C)C(=S)C(C)N=O,1.36 ± 0.03

isomer,energy
C=C1[BH2-]OC(=[OH+])CC1,0.00
BOC1(O)CCC1=C,0.46 ± 0.02
BOC(O)CCC#C,0.80 ± 0.02
[BH3-]OC(=[OH+])CCC#C,1.58 ± 0.02
[BH3-][OH+]/C(O)=C\CC#C,2.91 ± 0.02